Calculated reactions (gas phase, electronic energies; relative to separate molecules; closed-shell steps only)

From C=COC(=O)Cc1ccc(Cl)cc1
→ C#C.O=C(O)Cc1ccc(Cl)cc1: barrier 60.0 ± 0.9 kcal/mol  (loss of acetylene)
→ O=C1CC2=C[C@@H]3C(Cl)=C[C@H]2C[C@@H]3O1: barrier 63.1 ± 0.9 kcal/mol
→ CC=O.O=C=Cc1ccc(Cl)cc1: barrier 64.7 ± 0.9 kcal/mol  (loss of acetaldehyde)
→ C=CO.O=C=Cc1ccc(Cl)cc1: barrier 74.6 ± 0.9 kcal/mol
→ C=CO[C@@H]1C=C2C=CC(Cl)=C[C@@H]2O1: barrier 87.7 ± 0.9 kcal/mol
→ C=COC1=C[C@@H]2C=CC(Cl)=C[C@H]2O1: barrier 99.2 ± 2.2 kcal/mol

From C=C(C)CS.C=C(O)PCO
→ CC(C)(CS)C/C(O)=P/CO: barrier 24.9 ± 0.8 kcal/mol  (addition)
→ CC(C)(CS)CC(=O)PCO: barrier 27.4 ± 0.8 kcal/mol  (addition)
→ CC(CS)CC/C(O)=P/CO: barrier 29.8 ± 0.8 kcal/mol  (addition)
→ C=C(CS)CC(C)(O)PCO: barrier 37.1 ± 0.8 kcal/mol  (addition)
→ C=C(OC(C)(C)CS)PCO: barrier 45.1 ± 0.8 kcal/mol  (addition)
→ C=C(O)P(CO)C(C)(C)CS: barrier 63.5 ± 0.8 kcal/mol  (addition)

From CC1=CCN1C=C=O
→ C=C/C(C)=N/C=C=O: barrier 22.4 ± 0.6 kcal/mol  (ring opening)